Loss of propene, calculated (electronic energies, gas phase; products apart; closed-shell steps only; machine-learned potential)

barrier, reaction energy in kcal/mol
CCB(CC)C(C)C | C=CC.CCBCC | 35.9 ± 0.6 | 30.9 ± 0.6
C/C=C(\Br)N(O)C(C)C | C=CC.CC/C(Br)=N/O | 49.8 ± 0.6 | 9.1 ± 0.6
C=CC(O)(O)C(C)C | C=CC.CC=C(O)O | 62.2 ± 0.3 | 23.9 ± 0.3
CC(C)OCNP | C=CC.OCNP | 69.1 ± 0.5 | 18.8 ± 0.5
C=C[Si](C)(CC)C(=C)C | C=CC.C=C[Si](=C)CC | 89.0 ± 0.7 | 53.3 ± 0.6
C=C[Si](C)(CC)C(=C)C | C=C/[Si](C)=C/C.C=CC | 92.2 ± 0.6 | 52.5 ± 0.6